Easiest computed reactions found for C=NCC1CC1, by partner (gas phase, no zero-point energy; reactants and products apart; ±0.7 kcal/mol)

barrier and reaction energy in kcal/mol
nitrone → CN1CN(CC2CC2)CO1   14.1   -22.3
methyl azide → CN1CN(CC2CC2)N=N1   21.9   -15.3
pyridine → C1=C[C@H]2N=C[C@@H]1CN2CC1CC1   33.2   +5.5
phosphine → PCNCC1CC1   34.9   -18.5
formic acid → OC(O)C/N=C/C1CC1   42.9   -9.7
formonitrile oxide → C#N.C=[N+]([O-])CC1CC1   53.2   -19.6